Reactions found by calculation (electronic energies, gas phase; products apart)

reactant: CC(CN)C/[N:1]=N\C=N/[CH2:2]N
product: CC(CN)C[NH:1]/N=C\N=[CH:2]\N
bonds: broken C2–H3; formed N1–H3
reaction energy: -117 ± 3 kJ/mol
barrier: 133 ± 3 kJ/mol

reactant: CC(CN)[CH2:1]/[N:2]=N\C=N/CN
product: CC(CN)/[CH:1]=[NH+:2]/[N-]/C=N\CN
bonds: broken C1–H3; formed N2–H3
reaction energy: +3 ± 3 kJ/mol
barrier: 245 ± 3 kJ/mol

reactant: C[CH:1](C/N=N\C=N/CN)[CH2:2][NH2:3]
product: C[CH2:1]C/N=N\C=N/CN.[CH2:2]=[NH:3]
bonds: broken C1–C2, N3–H4; formed C1–H4
reaction energy: +64 ± 3 kJ/mol
barrier: 442 ± 3 kJ/mol

* * *

reactant: C1(=[NH:1])[CH2:2][CH:3]1[OH:4]
product: C([NH2:1])(=[CH2:2])[CH:3]=[O:4]
bonds: broken C2–C3, O4–H5; formed N1–H5
reaction energy: -156 ± 2 kJ/mol
barrier: 53 ± 1 kJ/mol

reactant: N=[C:1]1[CH2:2][CH:3]1O
product: O[CH:3]=[CH2:2].[NH+]#[C-:1]
bonds: broken C1–C2, C1–C3
reaction energy: +1 ± 1 kJ/mol
barrier: 208 ± 9 kJ/mol

* * *

reactant: C/[C:1](C[SH:2])=[C:3](\C)CSCl
product: C[C@:1]1([C@H:3](C)CSCl)C[S:2]1
bonds: broken S2–H4; formed C1–S2, C3–H4
reaction energy: -17 ± 3 kJ/mol
barrier: 218 ± 3 kJ/mol

reactant: C/C(CS)=C(\C)[CH2:1][S:2][Cl:3]
product: C/C(CS)=C(\C)[CH:1]=[S:2].[ClH:3]
bonds: broken C1–H4, S2–Cl3; formed Cl3–H4
reaction energy: +39 ± 3 kJ/mol
barrier: 242 ± 3 kJ/mol

reactant: C/C(=C(/CSCl)[CH3:3])[CH2:1][SH:2]
product: CC(C(CSCl)=[CH2:3])=[CH2:1].[SH2:2]
bonds: broken C1–S2, C3–H4; formed S2–H4
reaction energy: +82 ± 3 kJ/mol
barrier: 281 ± 4 kJ/mol